Lowest calculated barriers found (gas phase, no zero-point energy; relative to separate molecules; machine-learned potential)

{"reactant": "C=C=C(P)C=C.O=C1CN1CBr", "reactions_kcal_mol": [{"product": "C=C/C(P)=C\\CC(Br)N1CC1=O", "reaction_energy": -38, "barrier": 43, "error": 2, "type": "addition"}]}